Isomers, calculated energies in kcal/mol (electronic energies, gas phase; best shapes found; from a machine-learned potential)

C=C(C)SNC(C)O  0.0
C=C(C)SC(C)NO  29.7 ± 0.6
C=C(C)SC(C)[NH2+][O-]  47.0 ± 0.6

NC1(F)OC=C(S)O1  0.0
N=C(F)O/C(S)=C\O  9.2 ± 0.6
N=C(F)OC(=S)CO  9.4 ± 0.6

NCC(=O)C(=O)N=S  0.0
N/C=C1\OO\C1=N\S  56.2 ± 2.1
N/C=C1/OO/C1=N/S  59.3 ± 2.1
NCC1=C(N=S)OO1  77.9 ± 2.1

C=NC/C(Cl)=C/C=O  0.0
C=C(Cl)/C(C=O)=N/C  4.1 ± 0.6
CN1CC(Cl)=C1C=O  14.4 ± 0.6

C=N/C(C)=C/C(C)=S  0.0
CC(=S)C1CN=C1C  3.2 ± 0.6
C=NC(=C)/C=C(/C)S  3.7 ± 0.6
C=N/C(C)=C/C(=C)S  5.5 ± 0.6
C=NC(C)=C=C(C)S  17.9 ± 0.6
C/N=C1\CC1C(C)=S  21.0 ± 0.6
C/C(S)=C\C1(C)C=N1  24.0 ± 0.6

CC(=O)C(C)N1CS1  0.0
CC(CC=O)N1CS1  5.6 ± 0.6
C[C@H]([C@@H]1CO1)N1CS1  27.0 ± 0.6